Calculated reactions, lowest barriers found (gas phase, electronic energies; reactants and products apart; closed-shell steps only; from a machine-learned potential)

C[C@@H]1SS[C@@H](C)C(=O)S1

| product | barrier (kcal/mol) | reaction energy (kcal/mol) |
|---|---|---|
| C=CSSC(C)C(O)=S | 55.7 ± 0.7 | +18.6 ± 0.6 |
| C=CSSC(C)C(=O)S | 57.2 ± 0.6 | +16.1 ± 0.6 |
| CC(=C=O)SSC(C)S | 61.0 ± 0.6 | +22.1 ± 0.6 |
| CC1=C(O)SC(C)SS1 | 63.7 ± 0.6 | +12.3 ± 0.6 |
| CC(=S)SSC(C)C=O | 66.7 ± 0.7 | +17.1 ± 0.7 |
| C=CC(=O)SC(C)SS | 79.8 ± 0.7 | +15.2 ± 0.6 |

CC[C@@H]1[Si@H](N)[C@@]1(C)O

| product | barrier (kcal/mol) | reaction energy (kcal/mol) |
|---|---|---|
| CC/C=C(/C)[SiH](N)O | 22.9 ± 0.6 | -60.5 ± 0.6 |
| CCC[SiH](N)C(C)=O | 41.6 ± 2.1 | -30.0 ± 0.6 |

C#CC1(N)CC=C1O

| product | barrier (kcal/mol) | reaction energy (kcal/mol) |
|---|---|---|
| C#C/C(N)=C(/O)C=C | 27.5 ± 0.6 | -17.0 ± 0.6 |
| C=C=C(N)CC=C=O | 35.2 ± 0.6 | -15.6 ± 0.6 |
| C#C/C(N)=C(\O)C=C | 37.6 ± 0.6 | -13.9 ± 0.6 |
| C#CC1(N)CCC1=O | 68.7 ± 0.6 | -13.4 ± 0.6 |
| C#C.N=C1CC=C1O | 73.8 ± 0.6 | +17.4 ± 0.6 |
| C#CC(N)CC=C=O | 74.0 ± 0.6 | -11.1 ± 0.6 |
| C#C[C@@]12CC[C@]1(O)N2 | 80.1 ± 0.6 | +7.9 ± 0.6 |

C#CC(=C=C=NSN)CC

| product | barrier (kcal/mol) | reaction energy (kcal/mol) |
|---|---|---|
| C#C/C(=C\C#N)CC.N=S | 23.5 ± 0.8 | -0.4 ± 2.1 |
| CCC1=C=CN(SN)C#C1 | 47.0 ± 0.7 | +32.8 ± 0.7 |
| C#CC1(C#CNSN)CC1 | 86.5 ± 0.8 | +13.4 ± 0.7 |

CC(N)OCO.O/C(Cl)=C1\CS1

| product | barrier (kcal/mol) | reaction energy (kcal/mol) |
|---|---|---|
| C[C@@H](N)OCO[C@](O)(Cl)[C@@H]1CS1 | 46.0 ± 0.8 | -36.7 ± 0.8 |

CN(C)[SiH2]Cl.N=C(CP)ON

| product | barrier (kcal/mol) | reaction energy (kcal/mol) |
|---|---|---|
| CN(C)[Si@@H](Cl)N[C@H](CP)ON | 29.0 ± 0.8 | -35.4 ± 0.8 |
| CN(C)[SiH](Cl)OC(=N)CP.N | 64.7 ± 2.1 | -78.4 ± 0.8 |
| CN(CNC(CP)ON)[SiH2]Cl | 73.0 ± 0.8 | -7.1 ± 0.8 |
| CN(CC(=N)CP)[SiH2]Cl.NO | 85.4 ± 0.8 | +2.0 ± 0.8 |